[1,3] hydrogen shift, calculated reaction energy and barrier (gas phase, electronic energies; closed-shell steps only; machine-learned potential, ±2 kJ/mol)

reaction energy, barrier in kJ/mol
CC1=C(/N=C/O)CC1 → CC1=C(NC=O)CC1: -39, 148
CCC(C=S)C(C)=O → CC/C(C=S)=C(\C)O: -20, 235
CN[Si]1(O)CCC/C1=C/S → CN[Si@]1(O)CCC[C@H]1C=S: -7, 208
CC1CSC(=O)C1=O → CC1=C(O)C(=O)SC1: -29, 312
C=[N+]=C1C([O-])=C=C1O → C=[N+]=C1C(=O)C=C1[O-]: -167, 189
CC/C(=C\O)[C@H](F)[C@H](C)O → CC[C@H](C=O)[C@H](F)[C@H](C)O: -21, 286